Substitution at carbon, calculated reaction energy (electronic energies, gas phase; relative to the pair in contact; products in contact; closed-shell steps only)

(reaction energy; kcal/mol)
C=[O+]C.O=C=O → C=O.COC#[O+]: +32.2 ± 0.2
C=[N+]([O-])[O-].CC(=O)C/C=C\C#N → C=C[CH-]C#N.C=[N+]([O-])OC(C)=O: +28.0 ± 0.8
C=[N+]([O-])[O-].CC(=O)P(C)C → C/P=C(/C)[O-].CC[N+](=O)[O-]: -5.4 ± 0.7
CC#[O+].O=C=O → C[O+]=C=O.[C-]#[O+]: +43.8 ± 0.3